Easiest reactions found, calculated (gas phase, electronic energies; relative to separate molecules; products apart, ions in contact; closed-shell steps only)

reaction, barrier, reaction energy (kcal/mol)
CNC[C@@H](O)[C@H](Br)CO>>C[NH2+]C/C(O)=C\CO.[Br-]  71.6 ± 0.6  +1.6 ± 0.7
CNC[C@@H](O)[C@H](Br)CO>>CNC/C=C(/Br)CO.O  74.6 ± 0.6  +21.0 ± 0.6
CNC[C@@H](O)[C@H](Br)CO>>C=C(Br)C(O)CNC.O  75.8 ± 0.6  +16.7 ± 0.6
CNC[C@@H](O)[C@H](Br)CO>>CNCC=O.OCCBr  97.6 ± 0.6  +20.3 ± 0.6
CNC[C@@H](O)[C@H](Br)CO>>CNC.O=CC(Br)CO  99.2 ± 0.7  +20.9 ± 0.6
CNC[C@@H](O)[C@H](Br)CO>>C=O.CNCC(O)CBr  100.5 ± 0.6  +22.8 ± 0.6
C/N=C1\CC1CO>>C=O.CNC1=CC1  44.9 ± 0.5  +35.8 ± 0.5
C/N=C1\CC1CO>>C=N/C(C)=C\CO  50.4 ± 2.1  -20.1 ± 0.5
C/N=C1\CC1CO>>C=N/C(C)=C/CO  54.4 ± 2.1  -17.9 ± 0.5
C/N=C1\CC1CO>>C=C1C/C1=N\C.O  74.0 ± 0.5  +21.4 ± 0.5
C=C(C)C(=C)/N=C/C>>C/C=N/C1=C(C)CC1  44.2 ± 0.6  +5.3 ± 0.6
C=C(C)C(=C)/N=C/C>>C=C(C)/C(C)=N\[C]C  56.8 ± 0.6  +26.9 ± 0.6
C=C(CNCC)OC>>C=C(C)OC.CC=N  56.8 ± 0.6  +7.8 ± 0.6
C=C(CNCC)OC>>C.C=NCC(=C)OC  89.1 ± 2.1  +16.0 ± 0.6
C=C(CNCC)OC>>COC1(C)CCNC1  95.5 ± 0.6  -13.6 ± 0.6
C=C(CNCC)OC>>CO[C@@]1(C)CN[C@@H]1C  99.3 ± 0.6  +1.4 ± 0.6
CO[C@]1(Br)CC[C@H](C)CC1>>Br.COC1=CCC(C)CC1  37.2 ± 0.7  +21.2 ± 0.8
CO[C@]1(Br)CC[C@H](C)CC1>>CBr.CC1CCC(=O)CC1  68.5 ± 0.8  +5.6 ± 0.7
CO[C@]1(Br)CC[C@H](C)CC1>>Br[C@]12CC[C@H](CC1)C2.CO  110.6 ± 2.1  +14.6 ± 0.7
F[C@@H]1S[C@@H](C(=S)Cl)[C@H]1Br>>F[C@@H]1SSC(Cl)=C[C@H]1Br  43.5 ± 2.1  -13.2 ± 0.6
F[C@@H]1S[C@@H](C(=S)Cl)[C@H]1Br>>FC(=S)C(Br)/C=C(\S)Cl  48.5 ± 2.1  +2.0 ± 0.6
F[C@@H]1S[C@@H](C(=S)Cl)[C@H]1Br>>Cl.F[C@@H]1SC(=C=S)[C@H]1Br  50.3 ± 0.6  +23.0 ± 0.6
F[C@@H]1S[C@@H](C(=S)Cl)[C@H]1Br>>F[C@@H]1SC(=S)[C@@H](Cl)[C@H]1Br  56.1 ± 0.7  -17.8 ± 0.6
F[C@@H]1S[C@@H](C(=S)Cl)[C@H]1Br>>F.S=C(Cl)C1SC=C1Br  62.3 ± 0.6  +15.4 ± 0.6
F[C@@H]1S[C@@H](C(=S)Cl)[C@H]1Br>>FC1[SH+]C(C(=S)Cl)[C-]1Br  77.8 ± 0.6  +74.4 ± 0.7
CC1(CO)C[SiH2]NC(O)=C1O>>CC1(CO)C[SiH2][NH2+]C([O-])=C1O  42.7 ± 0.8  +24.0 ± 0.8
CC1(CO)C[SiH2]NC(O)=C1O>>C[C@@]1(CO)C[SiH2]N=C(O)[C@H]1O  72.7 ± 0.8  -10.2 ± 0.8
CC1(CO)C[SiH2]NC(O)=C1O>>C=O.CC1C[SiH2]NC(O)=C1O  91.0 ± 0.8  +21.3 ± 0.8
C1=C[C@@H]2N[C@@H]2S1.C=COCC#N>>C=COC=C=N[C@@H]1CS[C@H]2N[C@H]21  45.3 ± 0.9  +12.0 ± 0.9
C1=C[C@@H]2N[C@@H]2S1.C=COCC#N>>C[C@H](OCC#N)[C@H]1C=C2N[C@@H]2S1  71.5 ± 2.2  +19.7 ± 0.8
C1=C[C@@H]2N[C@@H]2S1.C=COCC#N>>C=COCC(=N)[C@H]1C=C2N[C@@H]2S1  75.4 ± 0.8  +31.8 ± 0.8